[1,4] shift of a group, calculated reaction energy and barrier (electronic energies, gas phase; closed-shell steps only; from a machine-learned potential)

(reaction energy, barrier; eV)
- OCO/C(O)=N\S → [O-]/C(O)=N\[SH+]CO: +0.16 ± 0.02, 2.00 ± 0.02
- CO/C=C(\C)SNO → COC(O)C(C)=S=N: -0.85 ± 0.03, 2.00 ± 0.09
- C=NN1SSCC(N)=C1OC → C=NN1SSCC([NH2+]C)=C1[O-]: +0.44 ± 0.03, 2.10 ± 0.09
- N/C(=C/S)OCO → N/C([O-])=C/[SH+]CO: +0.42 ± 0.02, 2.13 ± 0.09
- C=C(C)C(S)S/C=C/OC → C=C(C)[CH-]/[S+]=C/C(S)OC: +1.33 ± 0.03, 2.54 ± 0.09
- C=NCC(ON)/C(N)=C\C → C=NC[C@@H]([O-])C(=[NH2+])[C@H](C)N: -0.20 ± 0.03, 2.67 ± 0.09